Easiest reactions found, calculated (gas phase, no zero-point energy; products apart; closed-shell steps only; from a machine-learned potential)

From C#CC[C@H]1CC[C@@H]1SC

| product | reaction energy (kcal/mol) | barrier (kcal/mol) | kind |
|---|---|---|---|
| C=C=C.CSC1=CCC1 | 25.4 ± 0.7 | 58.1 ± 0.7 |  |
| C#CCC=C.C=CSC | 22.4 ± 0.6 | 73.0 ± 2.1 | retro-[2+2] cycloaddition |
| C#CCC1C=CC1.CS | 29.5 ± 0.6 | 78.4 ± 0.7 | loss of methanethiol |

---

From O=[N+]([O-])C1CCC1

| product | reaction energy (kcal/mol) | barrier (kcal/mol) | kind |
|---|---|---|---|
| C1=CCC1.O=NO | 25.3 ± 0.5 | 54.4 ± 0.6 |  |
| O=NOC1CCC1 | 1.9 ± 0.5 | 63.0 ± 0.5 | [1,2] shift of a group |
| [O-][N+](O)=C1CCC1 | 14.7 ± 0.5 | 68.1 ± 0.5 | [1,3] hydrogen shift |
| [O-][N+]1=CCCCO1 | 4.0 ± 0.5 | 76.8 ± 2.1 | [1,3] shift of a group |

---

From c1ccc(CC2CCC2)cc1

| product | reaction energy (kcal/mol) | barrier (kcal/mol) | kind |
|---|---|---|---|
| C=C.C=CCc1ccccc1 | 22.9 ± 0.5 | 68.3 ± 2.1 | retro-[2+2] cycloaddition |
| C=CC(C)Cc1ccccc1 | -4.2 ± 0.4 | 78.3 ± 2.0 |  |
| CC/C=C/Cc1ccccc1 | -4.8 ± 0.4 | 78.9 ± 2.0 |  |
| C1=CCC1.C=C1C=CC=CC1 | 60.5 ± 0.5 | 79.0 ± 0.4 |  |
| C=C(CC)Cc1ccccc1 | -6.0 ± 0.4 | 79.4 ± 2.1 |  |
| C1=CCC1.Cc1ccccc1 | 28.4 ± 0.4 | 86.3 ± 2.0 |  |
| CCC/C=C/c1ccccc1 | -7.1 ± 0.4 | 96.6 ± 0.5 |  |
| C1=C[C@H]2C(=CC1)C[C@H]1CC[C@H]12 | 17.4 ± 0.5 | 99.9 ± 0.5 |  |
| C1=C[C@H]2C(=CC1)C[C@@H]1CC[C@@H]12 | 19.8 ± 0.5 | 100.7 ± 0.5 |  |

---

From CC1CCC1

| product | reaction energy (kcal/mol) | barrier (kcal/mol) | kind |
|---|---|---|---|
| C=C.C=CC | 21.9 ± 0.2 | 67.0 ± 2.0 | retro-[2+2] cycloaddition |
| C=CCCC | -3.3 ± 0.2 | 69.1 ± 2.0 |  |
| C/C=C/CC | -5.5 ± 0.2 | 77.2 ± 2.0 |  |
| C=C(C)CC | -6.5 ± 0.2 | 78.1 ± 2.0 |  |

---

From CC(=O)C1CCC1

| product | reaction energy (kcal/mol) | barrier (kcal/mol) | kind |
|---|---|---|---|
| CC1=CCCCO1 | -6.7 ± 0.3 | 58.5 ± 2.0 | [1,3] shift of a group |
| C=C(O)C1CCC1 | 11.2 ± 0.3 | 68.7 ± 0.3 | [1,3] hydrogen shift |
| C=C.C=CC(C)=O | 21.8 ± 0.3 | 70.3 ± 2.0 | retro-[2+2] cycloaddition |
| CC(O)=C1CCC1 | 11.4 ± 0.3 | 72.2 ± 0.3 | [1,3] hydrogen shift |
| C[C@]1(O)[C@H]2CC[C@H]21 | 22.4 ± 0.3 | 85.5 ± 0.3 |  |
| C1=CCC1.CC=O | 34.7 ± 0.3 | 87.8 ± 0.3 | loss of acetaldehyde |
| C1CCC1.C=C=O | 30.3 ± 0.3 | 89.5 ± 0.3 | loss of ketene |

---

From N#C[C@H]1CC[C@H]1F

| product | reaction energy (kcal/mol) | barrier (kcal/mol) | kind |
|---|---|---|---|
| F.N#CC1C=CC1 | 17.8 ± 0.5 | 68.9 ± 0.5 | loss of hydrogen fluoride |
| N=C=CC/C=C/F | 24.8 ± 0.5 | 85.4 ± 0.5 |  |
| C=CC(F)C=C=N | 23.3 ± 0.5 | 90.3 ± 2.1 |  |
| N#C[C@@H]1C[C@H](F)C1 | -1.7 ± 0.5 | 97.5 ± 0.5 |  |

---

From CS[C@H]1CC[C@@H]1Cc1ccccc1

| product | reaction energy (kcal/mol) | barrier (kcal/mol) | kind |
|---|---|---|---|
| C=CC(CSC)Cc1ccccc1 | -0.9 ± 0.9 | 74.4 ± 0.9 |  |

---

From C=CC[C@H]1CC[C@@H]1Oc1ccccc1

| product | reaction energy (kcal/mol) | barrier (kcal/mol) | kind |
|---|---|---|---|
| C=CC[C@H]1C[C@H]2[C@@H]1OC1=CCC=C[C@H]12 | 17.0 ± 0.6 | 106.8 ± 0.6 |  |

---

From C=C[C@H]1CC[C@H]1[SiH3]

| product | reaction energy (kcal/mol) | barrier (kcal/mol) | kind |
|---|---|---|---|
| C/C=C\CCC=[SiH2] | 13.7 ± 0.5 | 48.0 ± 0.5 |  |
| C/C=C/CCC=[SiH2] | 13.0 ± 0.5 | 49.9 ± 0.5 |  |

---

From FC[C@H]1CC[C@@H]1C(F)F

| product | reaction energy (kcal/mol) | barrier (kcal/mol) | kind |
|---|---|---|---|
| C=C1CCC1C(F)F.F | 14.3 ± 0.6 | 65.5 ± 0.6 | loss of hydrogen fluoride |
| FC(F)[C@H]1CCC[C@@H]1F | -20.9 ± 0.6 | 78.0 ± 0.6 |  |
| FC[C@H]1CC[C@@H](F)[C@@H]1F | -11.9 ± 0.6 | 86.7 ± 0.6 |  |
| C=CCCC(F)C(F)F | -1.1 ± 0.6 | 91.3 ± 0.6 |  |
| F/C=C/C(CF)CCF | 7.2 ± 0.6 | 93.7 ± 0.6 |  |

---

From CC#CC1CCC1

| product | reaction energy (kcal/mol) | barrier (kcal/mol) | kind |
|---|---|---|---|
| C=CC(C)C#CC | -3.4 ± 0.3 | 79.6 ± 2.0 |  |
| C=C(C#CC)CC | -7.6 ± 0.3 | 81.3 ± 2.0 |  |
| C#CC.C1=CCC1 | 31.9 ± 0.3 | 114.0 ± 0.4 |  |

---

From CC(C)C1CCC1

| product | reaction energy (kcal/mol) | barrier (kcal/mol) | kind |
|---|---|---|---|
| C=C.C=CC(C)C | 23.0 ± 0.3 | 68.2 ± 2.0 | retro-[2+2] cycloaddition |
| C=CCCC(C)C | -2.5 ± 0.3 | 78.0 ± 2.0 |  |
| C.C=CC1CCC1 | 22.5 ± 0.3 | 94.9 ± 2.0 | loss of methane |